Loss of methylamine, calculated barrier and reaction energy (electronic energies, gas phase; products apart; closed-shell steps only; ±3 kJ/mol)

(barrier, reaction energy; kJ/mol)
CN[C@]1(C)CC=N[C@@H]1F>>CC1=CC=NC1F.CN  223  77
CN[C@]1(N)CCC[C@@H]1O>>CN.N=C1CCCC1O  228  67
CNC1(C)C(=O)CCN=C1C>>C=C1C(=O)CCN=C1C.CN  293  71
CNCC=C(C)C>>C=CC(=C)C.CN  315  64
CN[C@](C)(F)[C@H](C)F>>C=C(F)C(C)F.CN  328  125
C[C@H]([C@@H](O)CN)[SiH](C)C>>CC(C=O)[SiH](C)C.CN  383  63